Calculated relative energies of isomers, kcal/mol (electronic energies, gas phase; best shapes found; from a machine-learned potential)

isomer,energy
CC1=NC(CCl)CO1,0.0
CC1=NC(Cl)CCO1,0.6 ± 0.6
CC(=O)/N=C(\C)CCl,2.1 ± 0.6
CC(=O)/N=C\CCCl,6.2 ± 0.6
C=C1NC(CCl)CO1,15.5 ± 0.6
CC(=O)N1CC1CCl,17.8 ± 0.6

isomer,energy
C1=NN=C2CCC12,0.0
CCC#C[CH-][N+]#N,12.2 ± 2.1
CCC1=NN=C=C1,43.0 ± 2.1
CCC1=C=CN=N1,54.3 ± 2.1